Calculated reaction path (gas phase, electronic energies; ±0.6 kcal/mol)

OCC(O)N(O)CF → O.OC/C(O)=N/CF (loss of water)

Reactant (Å):
O -1.55 -1.06 1.46
C -0.86 0.17 1.43
C 0.47 0.02 0.70
O 1.11 1.27 0.73
N 0.23 -0.49 -0.64
O 1.49 -0.95 -1.15
C -0.26 0.49 -1.57
F -0.92 -0.16 -2.59
H -1.52 -1.42 0.57
H -0.65 0.45 2.45
H -1.45 0.96 0.97
H 1.07 -0.75 1.19
H 2.02 1.15 0.45
H 1.30 -1.84 -1.44
H -0.97 1.14 -1.05
H 0.54 1.07 -2.01

Transition state (Å), 64.0 kcal/mol above it:
O -1.14 -1.33 1.72
C -0.65 -0.02 1.71
C 0.17 0.25 0.45
O 0.73 1.54 0.41
N -0.46 -0.15 -0.69
O 1.20 -1.44 -0.86
C -0.25 0.65 -1.84
F -0.75 0.01 -2.94
H -1.43 -1.53 0.82
H -0.02 0.10 2.59
H -1.45 0.72 1.76
H 1.02 -0.61 0.36
H 1.45 1.59 1.04
H 1.64 -2.16 -1.34
H -0.81 1.58 -1.69
H 0.80 0.88 -2.01

Product (Å), at -36.3 kcal/mol:
O -1.16 -1.27 1.52
C -0.50 -0.04 1.63
C -0.29 0.60 0.29
O 0.33 1.79 0.25
N -0.70 0.02 -0.75
O 1.96 -1.32 0.01
C -0.45 0.64 -2.02
F -0.94 -0.18 -3.01
H -1.45 -1.32 0.61
H 0.48 -0.18 2.09
H -1.07 0.66 2.26
H 1.09 -1.59 -0.30
H 0.63 2.04 1.14
H 2.47 -2.13 0.05
H -0.97 1.60 -2.10
H 0.62 0.77 -2.19

Changing bonds at start, saddle and product (Å; atoms numbered as listed): C3–H12 1.09, 1.21, 2.65; N5–O6 1.43, 2.10, 3.07; O6–H12 2.39, 1.49, 0.96


CP(C)/C=C/C=C/C=C\N → CP(C)/C=C/C/C=C\C=N ([1,5] hydrogen shift)

Reactant (Å):
C -3.86 0.92 1.34
C -3.14 -0.19 1.07
C -1.72 -0.27 0.79
C -0.76 0.58 1.21
C 0.65 0.45 0.86
C 1.14 -0.14 -0.24
N -3.37 2.21 1.47
P 2.92 -0.29 -0.52
C 2.98 0.16 -2.30
C 3.04 -2.12 -0.71
H -4.92 0.83 1.51
H -3.71 -1.11 1.00
H -1.41 -1.13 0.21
H -1.00 1.36 1.92
H 1.36 0.88 1.56
H 0.46 -0.54 -0.99
H -4.04 2.93 1.28
H -2.48 2.38 1.03
H 3.99 -0.03 -2.69
H 2.77 1.22 -2.42
H 2.26 -0.41 -2.89
H 2.30 -2.50 -1.41
H 4.04 -2.38 -1.08
H 2.90 -2.60 0.25

Transition state (Å), 29.5 kcal/mol above it:
C -3.66 0.88 1.09
C -3.08 -0.41 1.08
C -1.70 -0.52 1.09
C -0.83 0.55 1.47
C 0.56 0.53 0.99
C 0.98 -0.02 -0.16
N -2.97 1.95 1.41
P 2.73 -0.03 -0.61
C 2.59 0.36 -2.41
C 2.99 -1.85 -0.77
H -4.67 0.98 0.69
H -3.69 -1.25 0.79
H -1.26 -1.42 0.67
H -0.94 0.88 2.50
H 1.30 1.02 1.62
H 0.26 -0.48 -0.83
H -3.39 2.81 1.08
H -1.69 1.58 1.23
H 3.56 0.20 -2.89
H 2.31 1.40 -2.53
H 1.85 -0.27 -2.90
H 2.22 -2.32 -1.39
H 3.96 -2.04 -1.21
H 2.97 -2.30 0.22

Product (Å), at 5.5 kcal/mol:
C -3.79 1.11 0.90
C -2.99 -0.12 0.78
C -1.68 -0.26 1.02
C -0.72 0.78 1.48
C 0.68 0.62 0.97
C 1.06 -0.13 -0.07
N -3.39 2.17 1.49
P 2.79 -0.23 -0.59
C 2.59 0.16 -2.38
C 2.95 -2.05 -0.74
H -4.78 1.05 0.44
H -3.54 -0.99 0.45
H -1.27 -1.26 0.88
H -0.69 0.76 2.58
H 1.44 1.19 1.49
H 0.32 -0.71 -0.63
H -4.11 2.88 1.44
H -1.10 1.78 1.25
H 3.53 -0.00 -2.89
H 2.32 1.21 -2.49
H 1.82 -0.45 -2.84
H 2.14 -2.48 -1.34
H 3.90 -2.30 -1.20
H 2.92 -2.50 0.26

Changing bonds at start, saddle and product (Å; atoms numbered as listed): N7–H18 1.01, 1.33, 2.34; C4–H18 2.50, 1.37, 1.09


C[BH2-]/[NH+]=C\C#CC → CBNC=C=CC ([1,5] hydrogen shift)

Reactant (Å):
C 0.96 -0.22 -1.27
N 1.42 -0.40 -0.09
C -0.38 0.17 -1.50
C -1.52 0.51 -1.72
C -2.90 0.90 -1.94
H 1.61 -0.37 -2.13
H 2.40 -0.68 -0.06
H -3.02 1.39 -2.90
H -3.54 0.03 -1.91
H -3.22 1.59 -1.16
C 1.70 -0.74 2.46
B 0.67 -0.24 1.32
H 1.97 -1.79 2.36
H 2.63 -0.16 2.48
H 1.25 -0.63 3.44
H -0.33 -0.90 1.21
H 0.40 0.94 1.38

Transition state (Å), 17.8 kcal/mol above it:
C 1.22 -0.25 -1.70
N 1.56 -0.17 -0.43
C -0.10 0.08 -2.04
C -1.04 0.12 -1.18
C -2.40 0.54 -0.83
H 1.95 -0.60 -2.41
H 2.49 -0.48 -0.21
H -2.83 1.11 -1.65
H -3.04 -0.32 -0.63
H -2.37 1.16 0.07
C 1.01 -0.56 2.08
B 0.57 0.11 0.70
H 1.24 -1.62 1.99
H 1.89 -0.07 2.51
H 0.22 -0.47 2.83
H -0.51 -0.46 0.15
H 0.24 1.27 0.73

Product (Å), at -33.3 kcal/mol:
C 0.87 -0.59 -1.07
N 1.51 -0.41 0.17
C -0.43 -0.61 -1.27
C -1.71 -0.60 -1.52
C -2.51 0.63 -1.83
H 1.54 -0.73 -1.92
H 2.49 -0.64 0.14
H -2.98 0.54 -2.80
H -3.30 0.77 -1.09
H -1.88 1.51 -1.83
C 1.84 0.15 2.67
B 0.96 0.04 1.38
H 2.89 -0.11 2.51
H 1.80 1.16 3.08
H 1.45 -0.51 3.45
H -2.25 -1.54 -1.48
H -0.20 0.34 1.38

Bond lengths, start to saddle to product (Å; atoms in order): B12–H16 1.21, 1.34, 4.58; C4–H16 3.47, 1.54, 1.09